Computed reactions and their energies (gas phase, electronic energies; products apart; ±3 kJ/mol)

Start: CC(=C=N)C(C)(Cl)/N=C/N
  CC(=C=N)/C(C)=N/C(N)Cl   reaction energy 12 kJ/mol  ([1,3] shift of a group)
  CC(=C=N)C(C)(Cl)NC=N   reaction energy 16 kJ/mol  ([1,3] hydrogen shift)
  C[C@]1(C#N)N(CN)[C@@]1(C)Cl   reaction energy 17 kJ/mol
  C/C(Cl)=C(\C)C=N.N#CN   reaction energy 27 kJ/mol
  C=C(Cl)/N=C/N.CC#CN   reaction energy 150 kJ/mol

Start: CC1=CCCC1(F)CF
  CC1=CCC=C1CF.F   reaction energy 49 kJ/mol  (loss of hydrogen fluoride)
  CC1=C(CF)CC=C1.F   reaction energy 49 kJ/mol  (loss of hydrogen fluoride)
  CC1=CCC/C1=C\F.F   reaction energy 48 kJ/mol  (loss of hydrogen fluoride)
  CC1=CCC/C1=C/F.F   reaction energy 56 kJ/mol  (loss of hydrogen fluoride)

Start: CC1OC(=O)[SiH2]1
  CC1O[SiH2]1.[C-]#[O+]   reaction energy 18 kJ/mol  (loss of carbon monoxide)
  CC=O.O=C=[SiH2]   reaction energy 136 kJ/mol  (retro-[2+2] cycloaddition)
  CC=[SiH2].O=C=O   reaction energy 16 kJ/mol  (retro-[2+2] cycloaddition)
  CC(O)[SiH]=C=O   reaction energy 86 kJ/mol
  CC(=O)[SiH2]C=O   reaction energy 45 kJ/mol